Easiest reactions found, calculated (electronic energies, gas phase; relative to separate molecules; ±0.8 kcal/mol)

reaction, barrier, reaction energy (kcal/mol)
C=P.CC/C=C/C(=O)OC >> CCC1C=C(OC)OPC1  19.5  -25.3
C=P.CC/C=C/C(=O)OC >> C=PC(CC)CC(=O)OC  24.4  -24.5
C=P.CC/C=C/C(=O)OC >> C=PC(CCC)C(=O)OC  34.5  -25.6
C=P.CC/C=C/C(=O)OC >> C=PO/C(=C\CCC)OC  38.0  -7.0
C=P.CC/C=C/C(=O)OC >> CC/C=C/C(=O)OPCC  64.8  -42.1
C=P.COC(=O)/C=C/C1CC1 >> COC1=CC(C2CC2)CPO1  21.3  -24.8
C=P.COC(=O)/C=C/C1CC1 >> COC(=O)C(C=C1CC1)PC  23.9  -17.9
C=P.COC(=O)/C=C/C1CC1 >> COC1=CC(C2CC2)PCO1  24.6  -7.3
C=P.COC(=O)/C=C/C1CC1 >> C=PC(CC(=O)OC)C1CC1  27.0  -25.1
C=P.COC(=O)/C=C/C1CC1 >> C=PO/C(=C\CC1CC1)OC  37.3  -8.1
C=P.COC(=O)/C=C/C1CC1 >> C=PC(/C=C(\O)OC)C1CC1  39.2  +1.9
C=P.COC(=O)/C=C/CC(C)=O >> COC(=O)C(/C=C\C(C)=O)PC  16.1  -31.1
C=P.COC(=O)/C=C/CC(C)=O >> C=PC(O)(/C=C/CC(C)=O)OC  51.6  +5.2
C=P.COC(=O)/C=C/CC(C)=O >> COC(=C=CCC(C)=O)OCP  55.7  +30.6